Loss of hydrogen fluoride, calculated (electronic energies, gas phase; products apart; closed-shell steps only; machine-learned potential, ±0.03 eV)

reaction energy in eV
C=CC(CF)C(=C)C → C=CC(=C)C(=C)C.F: +0.29
C=C(F)C(=O)C(=O)C(C)(O)F → C=C(O)C(=O)C(=O)C(=C)F.F: +0.65
C=CN(C)CC(F)F → C=CN(C)/C=C\F.F: +0.85
CN(/C=C\N)COC(F)(F)F → CN1COC(F)(F)C1[C]N.F: +1.73
CC1CC(=C=C(O)F)S1 → CC1CC(=C=C=O)S1.F: -0.12
CN(/C=C\C(F)(F)F)CCF → C=CN(C)/C=C\C(F)(F)F.F: +0.28
N[C@@]1(Br)C[C@]1(Br)CF → C=C(Br)/C=C(/N)Br.F: +0.06
C[SiH2]/C(CCBr)=C(\C)F → C=C=C(CCBr)[SiH2]C.F: +1.19
CC(=C/CF)/C(O)=C(/Br)C#N → C=CC(=C)/C(O)=C(/Br)C#N.F: +0.57
COC(N)CC(C)(C)F → C=C(C)CC(N)OC.F: +0.78